Easiest calculated reactions found for CSC(=O)CCF, by partner (gas phase, electronic energies; reactants and products apart; closed-shell steps only; ±3 kJ/mol)

| partner | products | barrier (kJ/mol) | reaction energy (kJ/mol) |
|---|---|---|---|
| trimethylamine | CN(C)C.CS/C(O)=C/CF | 99 | 83 |
| hydrazoic acid | CSC(O)(CCF)N=[N+]=[N-] | 113 | 2 |
| hydrazine | CS.NNC(=O)CCF | 120 | -37 |
| boron trifluoride | CSB(F)F.O=C(F)CCF | 146 | 141 |
| hydrogen cyanide | CS/C(=C/CF)OC=N | 181 | 57 |
| diazomethane | CSC1(CCF)N=NCO1 | 114 | -53 |
| silane | CSC(CCF)O[SiH3] | 164 | -125 |
| formic acid | CSC(O)(CCF)OC=O | 74 | 11 |
| N,N-dimethylvinylamine | CSC(=O)C[C@@H](F)[C@H](C)N(C)C | 278 | -89 |